Easiest reactions found, calculated (gas phase, no zero-point energy; products apart; closed-shell steps only)

CC(=O)C[C@H]1CC[C@H](OC(C)=O)CC1
1. CC(=O)CC1CC=CCC1.CC(=O)O; barrier 228 ± 2 kJ/mol; ΔE = 72 ± 2 kJ/mol
2. C=C=O.CC(=O)O[C@H]1CC[C@H](C)CC1; barrier 416 ± 2 kJ/mol; ΔE = 117 ± 2 kJ/mol

C[C@H]1CC[C@H](C(N)=O)CC1
1. C[C@H]1CC[C@H](C(=N)O)CC1; barrier 215 ± 3 kJ/mol; ΔE = 47 ± 3 kJ/mol
2. CC1CCCCC1.N=C=O; barrier 388 ± 3 kJ/mol; ΔE = 72 ± 3 kJ/mol

N#C[C@H]1CC[C@H](C(N)=O)CC1
1. N#C[C@H]1CC[C@H](C(=N)O)CC1; barrier 191 ± 3 kJ/mol; ΔE = 49 ± 3 kJ/mol
2. N#CC1CCCCC1.N=C=O; barrier 362 ± 3 kJ/mol; ΔE = 70 ± 3 kJ/mol
3. N=C1[C@H]2CC[C@]1(C(N)=O)CC2; barrier 411 ± 3 kJ/mol; ΔE = 39 ± 3 kJ/mol

CO[C@H]1CC[C@H](Br)CC1
1. Br.COC1CC=CCC1; barrier 219 ± 3 kJ/mol; ΔE = 95 ± 3 kJ/mol
2. BrC1CC=CCC1.CO; barrier 326 ± 3 kJ/mol; ΔE = 75 ± 3 kJ/mol

CC(=O)NC1CCCCC1
1. C/C(O)=N\C1CCCCC1; barrier 189 ± 3 kJ/mol; ΔE = 55 ± 3 kJ/mol
2. C=C(O)NC1CCCCC1; barrier 302 ± 3 kJ/mol; ΔE = 113 ± 3 kJ/mol
3. CC(=N)OC1CCCCC1; barrier 337 ± 3 kJ/mol; ΔE = 63 ± 3 kJ/mol
4. C.O=C=NC1CCCCC1; barrier 358 ± 3 kJ/mol; ΔE = 63 ± 3 kJ/mol
5. C1=CCCCC1.CC(N)=O; barrier 373 ± 3 kJ/mol; ΔE = 88 ± 3 kJ/mol
6. CCCCC/C=N/C(C)=O; barrier 405 ± 3 kJ/mol; ΔE = 110 ± 3 kJ/mol
7. CC(=O)CCCCCC=N; barrier 439 ± 3 kJ/mol; ΔE = 130 ± 3 kJ/mol
8. CNC1CCCCC1.[C-]#[O+]; barrier 460 ± 3 kJ/mol; ΔE = 119 ± 3 kJ/mol
9. CC1CCCCC1.N=C=O; barrier 491 ± 3 kJ/mol; ΔE = 56 ± 3 kJ/mol

CO[C@H]1CC[C@@H](SC)CC1
1. COC1CC=CCC1.CS; barrier 303 ± 3 kJ/mol; ΔE = 97 ± 3 kJ/mol

FC(F)(F)OC1CCCCC1
1. C1=CCCCC1.OC(F)(F)F; barrier 244 ± 3 kJ/mol; ΔE = 73 ± 3 kJ/mol
2. FC1CCCCC1.O=C(F)F; barrier 296 ± 3 kJ/mol; ΔE = 48 ± 3 kJ/mol
3. FC(F)F.O=C1CCCCC1; barrier 552 ± 3 kJ/mol; ΔE = 60 ± 3 kJ/mol

C=C(C)[C@H]1CC[C@H](C2CC2)CC1
1. C=C(C)[C@H]1CC[C@H](C(=C)C)CC1; barrier 325 ± 9 kJ/mol; ΔE = -32 ± 2 kJ/mol
2. C=CC[C@H]1CC[C@H](C(=C)C)CC1; barrier 332 ± 9 kJ/mol; ΔE = -20 ± 2 kJ/mol
3. C1CC1.C=C(C)C1CC=CCC1; barrier 510 ± 2 kJ/mol; ΔE = 106 ± 2 kJ/mol